Calculated reaction path (gas phase, electronic energies; machine-learned potential, ±0.6 kcal/mol)

O=C1C[C@]2(O1)C(=O)[C@@H]2Br → O=C1C/C(=C\Br)O1.[C-]#[O+] (retro-[2+1] cycloaddition)

12
reactant, positions in Å
O -0.11 -2.37 -2.04
C -0.11 -1.45 -1.31
C 0.67 -0.16 -1.09
C -0.31 0.01 0.05
O -0.98 -1.22 -0.25
C -0.89 1.25 0.61
O -1.53 2.24 0.45
C -0.02 0.43 1.50
Br 1.73 0.95 2.04
H 0.59 0.55 -1.91
H 1.71 -0.30 -0.80
H -0.55 -0.14 2.25

12
transition state, 25.6 kcal/mol above the reactant
O 0.01 -2.22 -2.11
C -0.06 -1.38 -1.27
C 0.67 -0.09 -0.96
C -0.29 0.02 0.24
O -0.92 -1.32 -0.22
C -1.26 1.10 0.11
O -1.80 2.11 0.19
C 0.15 0.26 1.56
Br 1.95 0.55 1.98
H 0.58 0.68 -1.73
H 1.70 -0.21 -0.66
H -0.53 0.30 2.39

12
product, -28.0 kcal/mol relative to the reactant
O -0.50 -2.07 -2.13
C -0.15 -1.42 -1.21
C 0.91 -0.38 -0.84
C 0.24 -0.46 0.49
O -0.69 -1.42 0.08
C -1.64 1.87 -0.69
O -2.36 2.55 -0.16
C 0.33 0.09 1.69
Br 1.63 1.39 2.02
H 0.80 0.56 -1.37
H 1.93 -0.75 -0.89
H -0.31 -0.17 2.52

Changing bonds at start, saddle and product (Å; atoms numbered as listed): C4–C6 1.48, 1.46, 3.22; C6–C8 1.49, 2.19, 3.57


O=C1C[C@H]2CC(=S)[C@H]2O1 → C=C(S)C1C=CC(=O)O1

15
reactant, positions in Å
O 1.08 -1.26 2.63
C 0.60 -0.91 1.60
C -0.31 0.28 1.35
C -0.84 0.11 -0.06
C -0.30 1.12 -1.11
C 0.88 0.19 -1.33
S 2.38 0.37 -1.86
C 0.14 -0.95 -0.63
O 0.82 -1.59 0.43
H 0.30 1.18 1.47
H -1.08 0.31 2.12
H -1.90 -0.12 -0.10
H -0.94 1.16 -2.00
H -0.07 2.13 -0.79
H -0.27 -1.70 -1.30

15
transition state, 44.5 kcal/mol above the reactant
O 1.40 -1.57 2.47
C 0.79 -1.09 1.57
C -0.06 0.18 1.55
C -0.92 -0.04 0.40
C -0.35 1.11 -1.87
C 0.58 0.39 -1.16
S 2.09 0.90 -0.70
C -0.10 -0.86 -0.50
O 0.77 -1.62 0.31
H 0.72 0.94 1.26
H -0.51 0.45 2.50
H -1.93 0.28 0.25
H -1.30 0.67 -2.15
H -0.09 2.08 -2.29
H -0.59 -1.51 -1.22

15
product, -5.8 kcal/mol relative to the reactant
O 1.39 -1.74 2.45
C 0.64 -1.17 1.72
C -0.52 -0.32 2.04
C -1.05 0.12 0.90
C -0.17 0.79 -2.40
C 0.32 0.61 -1.17
S 1.56 1.67 -0.51
C -0.27 -0.44 -0.26
O 0.76 -1.22 0.35
H 2.22 0.72 0.16
H -0.83 -0.12 3.05
H -1.89 0.78 0.76
H -0.99 0.18 -2.76
H 0.23 1.55 -3.05
H -0.89 -1.11 -0.86

Changing bonds at start, saddle and product (Å; atoms numbered as listed): C3–H10 1.09, 1.13, 3.49; C4–C5 1.55, 2.61, 3.48; S7–H10 4.01, 2.40, 1.34